Isomers, calculated energies in kcal/mol (gas phase, electronic energies; best shapes found)

B/N=C\C=C(/C)O < B=NC/C=C(/C)O < B=NC(C)C(=C)O < B=NCCC(=C)O < BN1CC1C(C)=O < BN1CC1C(=C)O < B[N+](=C)[CH-]C(=C)O < [BH3-][N+]1=C(C(=C)O)C1
0.0, 0.2 ± 0.5, 0.7 ± 0.5, 3.6 ± 0.5, 9.9 ± 0.5, 21.4 ± 0.5, 50.7 ± 2.1, 56.5 ± 0.5